Calculated reactions, lowest barriers found (electronic energies, gas phase; products apart, ions in contact; closed-shell steps only; machine-learned potential)

Start: CC(=[OH+])OCC(=O)O
* CC1=[O+]C(O)(O)CO1, energy change +5.1 ± 0.3 kcal/mol; barrier 9.9 ± 0.3 kcal/mol
* C=C(O)OCC(O)=[OH+], energy change +29.6 ± 0.3 kcal/mol; barrier 36.3 ± 0.4 kcal/mol
* COC(C)=[OH+].O=C=O, energy change -10.3 ± 0.3 kcal/mol; barrier 83.9 ± 0.3 kcal/mol

* * *

Start: C=C(/C(C)=N/C)C(O)C=O
* C/N=C(\C)[C@@H]1C[C@@]1(O)C=O, energy change +3.8 ± 0.7 kcal/mol; barrier 65.0 ± 2.1 kcal/mol
* C=C(C=O)/C(C)=N/C.[C-]#[O+].[H][H], energy change +29.0 ± 0.7 kcal/mol; barrier 67.6 ± 0.7 kcal/mol
* C=C/C(C)=N/C.O=CC=O, energy change +24.7 ± 0.7 kcal/mol; barrier 83.2 ± 0.7 kcal/mol
* C=C(C=C=O)/C(C)=N/C.O, energy change +15.4 ± 0.7 kcal/mol; barrier 89.9 ± 0.8 kcal/mol

* * *

Start: C=C(O)OC(OC)C(C)(C)C
* C=C=O.COC(O)C(C)(C)C, energy change +11.1 ± 0.4 kcal/mol; barrier 43.2 ± 0.5 kcal/mol
* COC(OC(C)=O)C(C)(C)C, energy change -27.1 ± 0.4 kcal/mol; barrier 46.3 ± 0.5 kcal/mol
* CC(C)(C)C=O.CCC(=O)O, energy change -26.8 ± 0.5 kcal/mol; barrier 76.0 ± 0.4 kcal/mol
* C#CO.COC(O)C(C)(C)C, energy change +44.7 ± 0.4 kcal/mol; barrier 87.0 ± 0.4 kcal/mol
* C#COC(OC)C(C)(C)C.O, energy change +41.6 ± 0.4 kcal/mol; barrier 88.5 ± 0.4 kcal/mol
* CCC(=O)O.COC=C(C)C, energy change -6.7 ± 0.4 kcal/mol; barrier 93.0 ± 2.0 kcal/mol
* CC(C)(C)C1O[C]CCO1.O, energy change +44.9 ± 0.5 kcal/mol; barrier 112.6 ± 0.5 kcal/mol

* * *

Start: C#C/C(S)=C(\C)C(N)(O)S
* C#CC(=S)/C(C)=C(/N)O.S, energy change -6.1 ± 0.7 kcal/mol; barrier 24.6 ± 0.7 kcal/mol
* C#C/C(S)=C(\C)C([NH3+])(O)[S-], energy change +9.6 ± 0.7 kcal/mol; barrier 29.9 ± 0.7 kcal/mol
* C#C/C(S)=C(\C)C(=N)S.O, energy change +7.0 ± 0.7 kcal/mol; barrier 51.3 ± 0.7 kcal/mol
* C=C=C(S)C(=C)C(N)(O)S, energy change +2.0 ± 0.7 kcal/mol; barrier 52.8 ± 0.7 kcal/mol
* C=C1S/C1=C(/C)C(N)(O)S, energy change -3.2 ± 0.7 kcal/mol; barrier 65.8 ± 0.7 kcal/mol
* C#C/C(S)=C\C.NC(=O)S, energy change -5.1 ± 0.7 kcal/mol; barrier 68.2 ± 0.7 kcal/mol